Calculated reactions (gas phase, electronic energies; reactants and products apart; closed-shell steps only)

reactant: N#CC1=C2[CH2:1][CH:2]2[C:3](=O)[O:4]1
product: N#CC(C(=[CH2:1])[CH:2]=[C:3]=O)=[O:4]
bonds: broken C1–C2, C3–O4
barrier: 17 ± 2 kcal/mol
reaction energy: -31 ± 1 kcal/mol

reactant: O=C1OC(C#[N:1])=C2C1[CH2:2]2
product: O=C1OC(=C=[NH:1])C2=[CH:2]C12
bonds: broken C2–H3; formed N1–H3
barrier: 79 ± 1 kcal/mol
reaction energy: 38 ± 1 kcal/mol

reactant: C1S[C:2]1=[O:1].FC1O[NH:3]C1=[S:4]
product: F[C@@H]1O[N:3]=C1[S:4][C@@:2]1([OH:1])CS1
bonds: broken N3–H5; formed O1–H5, C2–S4
barrier: 12 ± 1 kcal/mol
reaction energy: -15 ± 1 kcal/mol

reactant: FC1O[NH:3][C:4]1=S.O=[C:1]1C[S:2]1
product: O=[C:1]1C[S:2][C:4](=S)C(F)O[NH:3]1
bonds: broken C1–S2, N3–C4; formed C1–N3, S2–C4
barrier: 17 ± 1 kcal/mol
reaction energy: -53 ± 1 kcal/mol

reactant: C1S[C:2]1=[O:1].FC1O[NH:3]C1=S
product: F[C@@H]1O[N:3]([C@@:2]2([OH:1])CS2)C1=S
bonds: broken N3–H4; formed O1–H4, C2–N3
barrier: 29 ± 1 kcal/mol
reaction energy: -17 ± 1 kcal/mol

reactant: F[CH:3]1C(=S)N[O:4]1.O=[C:1]1C[S:2]1
product: O=[C:1]1C[S:2][CH:3](F)C(=S)N[O:4]1
bonds: broken C1–S2, C3–O4; formed C1–O4, S2–C3
barrier: 34 ± 1 kcal/mol
reaction energy: -48 ± 1 kcal/mol

reactant: C1S[C:2]1=[O:1].F[CH:3]1ONC1=[S:4]
product: F[C:3]1=C([S:4][C:2]2([OH:1])CS2)NO1
bonds: broken C3–H5; formed O1–H5, C2–S4
barrier: 38 ± 1 kcal/mol
reaction energy: -1 ± 1 kcal/mol

reactant: N[C:1]12[C-](Cl)[S+:3]1[O:2]2
product: N[C:1](C(Cl)=[S:3])=[O:2]
bonds: broken C1–S3, O2–S3
barrier: 16 ± 2 kcal/mol
reaction energy: -46 ± 1 kcal/mol

reactant: Cl[C:4](OCBr)=[NH:3].O/[N:1]=C1\PO[NH:2]1
product: O[N:1](C1=[N:2]OP1)[C:4](Cl)(OCBr)[NH2:3]
bonds: broken N2–H5; formed N1–C4, H5–N3
barrier: 22 ± 1 kcal/mol
reaction energy: -16 ± 1 kcal/mol

reactant: Cl[C:4](OCBr)=[NH:3].O/[N:1]=C1/NO[PH:2]1
product: O[N:1](C1=[P:2]ON1)[C:4](Cl)(OCBr)[NH2:3]
bonds: broken P2–H5; formed N1–C4, H5–N3
barrier: 26 ± 1 kcal/mol
reaction energy: -9 ± 1 kcal/mol

reactant: Cl[C:4](OCBr)=[NH:3].N(/[OH:1])=[C:2]1\NOP1
product: Cl[C@@:4](OCBr)([C@@:2]1(N=[O:1])NOP1)[NH2:3]
bonds: broken O1–H5; formed C2–C4, H5–N3
barrier: 35 ± 1 kcal/mol
reaction energy: 3 ± 1 kcal/mol

reactant: Cl[C:3](OCBr)=[NH:2].O/N=C1/NO[PH:1]1
product: O/N=C1/NO[P:1]1[NH:2][CH:3](Cl)OCBr
bonds: broken P1–H4; formed P1–N2, H4–C3
barrier: 41 ± 1 kcal/mol
reaction energy: -32 ± 1 kcal/mol

reactant: C1C[O:2][O:1]SS1.CN1CNC=[CH:3]1
product: CN1C[NH+]=C[CH:3]1[O:2]CCSS[O-:1]
bonds: broken O1–O2; formed O2–C3
barrier: 1 ± 2 kcal/mol
reaction energy: -33 ± 2 kcal/mol

reactant: CN(N)/C(=[CH:1]/C)[OH:2]
product: CN(N)C([CH2:1]C)=[O:2]
bonds: broken O2–H3; formed C1–H3
barrier: 49 ± 1 kcal/mol
reaction energy: -22 ± 1 kcal/mol

reactant: C/[CH:1]=C(\O)N(N)[CH3:2]
product: C[CH2:1]/C(O)=[N+](/N)[CH2-:2]
bonds: broken C2–H3; formed C1–H3
barrier: 52 ± 1 kcal/mol
reaction energy: 34 ± 1 kcal/mol

reactant: C/C=C(\O)[N:1]([CH3:2])[NH2:3]
product: C/C=C(\O)[N:1]=[CH2:2].[NH3:3]
bonds: broken N1–N3, C2–H4; formed N3–H4
barrier: 75 ± 1 kcal/mol
reaction energy: -7 ± 1 kcal/mol

reactant: C/C=[C:1](\[OH:2])[N:3](C)N
product: CC=[C:1]=[O:2].C[NH:3]N
bonds: broken C1–N3, O2–H4; formed N3–H4
barrier: 85 ± 1 kcal/mol
reaction energy: 22 ± 1 kcal/mol

reactant: C=[C:1](C#CCP)[C:2](=O)[NH2:3]
product: C=[CH:1]C#CCP.O=[C:2]=[NH:3]
bonds: broken C1–C2, N3–H4; formed C1–H4
barrier: 83 ± 1 kcal/mol
reaction energy: 19 ± 1 kcal/mol

reactant: CCCC(N=[C:2]=N)=[CH2:1]
product: CCCC1=N[C:2](=N)[CH2:1]1
bonds: formed C1–C2
barrier: 38 ± 1 kcal/mol
reaction energy: 7 ± 1 kcal/mol

reactant: CCCC(N=C=[NH:2])=[CH2:1]
product: CCC/C(=N/C#[N:2])[CH3:1]
bonds: broken N2–H3; formed C1–H3
barrier: 48 ± 1 kcal/mol
reaction energy: -11 ± 1 kcal/mol

reactant: N=C=NC(=[CH2:1])[CH2:2][CH2:3][CH3:4]
product: N=C=NC([CH3:1])=[CH2:2].[CH2:3]=[CH2:4]
bonds: broken C2–C3, C4–H5; formed C1–H5
barrier: 59 ± 1 kcal/mol
reaction energy: 26 ± 1 kcal/mol

reactant: CCC[C:2](=[CH2:1])[N:3]=C=[NH:4]
product: C(#[N:3])[NH2:4].CCC[C:2]#[CH:1]
bonds: broken C1–H5, C2–N3; formed N4–H5
barrier: 62 ± 1 kcal/mol
reaction energy: 30 ± 1 kcal/mol

reactant: CC[CH2:2]C(N=[C:3]=N)=[CH2:1]
product: CC[CH:2]1/C(=N\[CH:3]=N)[CH2:1]1
bonds: broken C2–H4; formed C1–C2, C3–H4
barrier: 69 ± 2 kcal/mol
reaction energy: 26 ± 1 kcal/mol

reactant: N=[C:3]=NC(CC[CH3:2])=[CH2:1]
product: N=[CH:3]N=C1CC[CH2:2][CH2:1]1
bonds: broken C2–H4; formed C1–C2, C3–H4
barrier: 82 ± 2 kcal/mol
reaction energy: -11 ± 1 kcal/mol

reactant: N#C[C:1]#C[O:2][CH2:3][OH:4]
product: N#C[CH:1]=C=[O:2].[CH2:3]=[O:4]
bonds: broken O2–C3, O4–H5; formed C1–H5
barrier: 23 ± 1 kcal/mol
reaction energy: -13 ± 1 kcal/mol

reactant: N#C[C:1]#C[O:2][CH2:3]O
product: N#C[C:1](=C=[O:2])[CH2:3]O
bonds: broken O2–C3; formed C1–C3
barrier: 40 ± 1 kcal/mol
reaction energy: -31 ± 1 kcal/mol

reactant: N#CC#C[O:1][CH2:2][OH:3]
product: N#CC#C[OH:1].[CH2:2]=[O:3]
bonds: broken O1–C2, O3–H4; formed O1–H4
barrier: 43 ± 1 kcal/mol
reaction energy: 17 ± 1 kcal/mol

reactant: C[C@H]1N=C2CC[N:1]2[C@@H:2]1[NH2:3]
product: CC(/N=C1/CC[NH:1]1)[CH:2]=[NH:3]
bonds: broken N1–C2, N3–H4; formed N1–H4
barrier: 51 ± 1 kcal/mol
reaction energy: 3 ± 1 kcal/mol

reactant: C[C@H:1]1N=C2CCN2[C@@H:2]1[NH2:3]
product: C[CH2:1]/N=C1/CCN1[CH:2]=[NH:3]
bonds: broken C1–C2, N3–H4; formed C1–H4
barrier: 93 ± 1 kcal/mol
reaction energy: 1 ± 1 kcal/mol

reactant: O=[C:1]1[N:2](C=S)[C:3]12O[CH2:4]2
product: O=[C:1]1/[C:3](=[N:2]/C=S)O[CH2:4]1
bonds: broken C1–N2, C3–C4; formed C1–C4
barrier: 25 ± 1 kcal/mol
reaction energy: -33 ± 1 kcal/mol

reactant: O=C1[N:1](C=[S:2])[C:3]12[CH2:4][O:5]2
product: O=C1[N:1]=C[S:2][CH2:4][C:3]1=[O:5]
bonds: broken N1–C3, C4–O5; formed S2–C4
barrier: 28 ± 1 kcal/mol
reaction energy: -63 ± 1 kcal/mol

reactant: C[Si:1]1([SiH](F)NN)N[NH:2]1
product: C/[Si:1](=[NH+]\[NH-:2])[SiH](F)NN
bonds: broken Si1–N2
barrier: 45 ± 2 kcal/mol
reaction energy: 26 ± 1 kcal/mol

reactant: C[Si:1]1([SiH:2](F)[NH:3][NH2:4])NN1
product: C[Si:1]1([NH:3][SiH:2](F)[NH2:4])NN1
bonds: broken Si1–Si2, N3–N4; formed Si1–N3, Si2–N4
barrier: 53 ± 1 kcal/mol
reaction energy: -82 ± 1 kcal/mol

reactant: C[Si:1]1([SiH](F)NN)[NH:2][NH:3]1
product: C[Si@H:1]([Si@H](F)NN)[N:2]=[NH:3]
bonds: broken Si1–N3, N2–H4; formed Si1–H4
barrier: 57 ± 1 kcal/mol
reaction energy: 8 ± 1 kcal/mol

reactant: C[Si]1([SiH:1](F)[NH:2][NH2:3])NN1
product: C[Si]1([Si:1](F)([NH2:2])[NH2:3])NN1
bonds: broken Si1–H4, N2–N3; formed Si1–N3, N2–H4
barrier: 65 ± 1 kcal/mol
reaction energy: -62 ± 1 kcal/mol

reactant: C[Si]1([SiH:1](F)[NH:2]N)NN1
product: C[Si]1([Si-:1](F)[NH2+:2]N)NN1
bonds: broken Si1–H3; formed N2–H3
barrier: 80 ± 1 kcal/mol
reaction energy: 31 ± 1 kcal/mol